Lowest calculated barriers found (gas phase, electronic energies; products apart; closed-shell steps only)

{
 "reactant": "C/C=C/[C@](C)([C@H](C)N)[C@H](C)O",
 "reactions_kj_mol": [
  {
   "product": "CC/C=C(/C)C(C)O.CC=N",
   "barrier": 253,
   "reaction_energy": 87,
   "error": 3
  },
  {
   "product": "CC[C@@H]1O[C@@H](C)[C@@]1(C)[C@H](C)N",
   "barrier": 329,
   "reaction_energy": 34,
   "error": 3
  },
  {
   "product": "C/C(O)=C(\\C)C(C)N.C=CC",
   "barrier": 333,
   "reaction_energy": 82,
   "error": 9,
   "type": "loss of propene"
  },
  {
   "product": "CC[C@H]1C[C@H](O)[C@@]1(C)[C@H](C)N",
   "barrier": 352,
   "reaction_energy": 31,
   "error": 9
  },
  {
   "product": "C.C/C=C/[C@](C)(C=N)[C@H](C)O",
   "barrier": 386,
   "reaction_energy": 77,
   "error": 9,
   "type": "loss of methane"
  },
  {
   "product": "C/C=C/[C@H](C)[C@H](C)N.CC=O",
   "barrier": 396,
   "reaction_energy": 69,
   "error": 3,
   "type": "loss of acetaldehyde"
  }
 ]
}